Easiest reactions found, calculated (electronic energies, gas phase; closed-shell steps only)

From O=C1CCC(c2cccs2)N1
→ NC(=O)C/C=C/c1cccs1: barrier 82.0 ± 2.1 kcal/mol, ΔE 10.4 ± 0.8 kcal/mol
→ N=C(CCC=O)c1cccs1: barrier 85.1 ± 0.8 kcal/mol, ΔE 25.7 ± 0.8 kcal/mol
→ O=C1CC/C(=C2/C=CCS2)N1: barrier 88.8 ± 0.8 kcal/mol, ΔE 10.4 ± 0.8 kcal/mol
→ CCC(N=C=O)c1cccs1: barrier 102.6 ± 0.8 kcal/mol, ΔE 11.4 ± 0.8 kcal/mol
→ CCC(=O)/N=C/c1cccs1: barrier 111.7 ± 0.8 kcal/mol, ΔE 17.1 ± 0.8 kcal/mol